Calculated relative energies of isomers, kJ/mol (gas phase, electronic energies; best shapes found; ±3 kJ/mol)

| isomer | energy |
|---|---|
| C=C(P)/C(SS)=C1/CCCO1 | 0 |
| SS[C@@]1([C@H]2CCCO2)[C@H]2CP21 | 13 |
| SS/C(=C1\CP1)C1CCCO1 | 50 |
| CC1=P[O+]2CCCC2[C-]1SS | 55 |
| S=S1C(C2CCCO2)C12CP2 | 84 |
| C=[PH]=C=C(SS)C1CCCO1 | 221 |